Easiest reactions found, calculated (gas phase, electronic energies; reactants and products apart; closed-shell steps only; machine-learned potential)

**CC1(N)N=C(Cl)NO1**
→ C/C(N)=N\C(Cl)=[NH+]/[O-]: Ea = 64 ± 2 kJ/mol, ΔE = 30 ± 2 kJ/mol
→ C/C(N)=N/C(Cl)=[NH+]\[O-]: Ea = 76 ± 2 kJ/mol, ΔE = 13 ± 2 kJ/mol
→ Cc1nc(Cl)no1.N: Ea = 135 ± 2 kJ/mol, ΔE = -45 ± 2 kJ/mol
→ C/C(N)=N\C(Cl)=N/O: Ea = 218 ± 2 kJ/mol, ΔE = -11 ± 2 kJ/mol
→ C/C(N)=N/C(Cl)N=O: Ea = 266 ± 2 kJ/mol, ΔE = 67 ± 2 kJ/mol
→ C.Nc1nc(Cl)no1: Ea = 271 ± 2 kJ/mol, ΔE = -47 ± 2 kJ/mol
**S=CC1(CS)OC[SiH2][SiH2]1**
→ O=C[SiH2][SiH2]/C(=C\S)CS: Ea = 146 ± 3 kJ/mol, ΔE = -6 ± 3 kJ/mol
→ S[C@@H]1SC[C@]12OC[SiH2][SiH2]2: Ea = 166 ± 3 kJ/mol, ΔE = -9 ± 3 kJ/mol
→ C1OC2(CSSC2)[SiH2][SiH2]1: Ea = 229 ± 9 kJ/mol, ΔE = -71 ± 3 kJ/mol
→ C=S.[S-]/C=C1/[OH+]C[SiH2][SiH2]1: Ea = 253 ± 3 kJ/mol, ΔE = 313 ± 3 kJ/mol
→ OC[SiH2][SiH2]/C(C=S)=C/S: Ea = 260 ± 3 kJ/mol, ΔE = -10 ± 3 kJ/mol
→ OC[SiH2][SiH2]/C(C=S)=C\S: Ea = 262 ± 3 kJ/mol, ΔE = -3 ± 3 kJ/mol
→ OC[SiH2][SiH2]C(=C=S)CS: Ea = 302 ± 3 kJ/mol, ΔE = 4 ± 3 kJ/mol
**COC#CC1=CCO1**
→ C=CC(=O)C#COC: Ea = 113 ± 1 kJ/mol, ΔE = -116 ± 1 kJ/mol
→ COC#C[C-]1CC=[O+]1: Ea = 265 ± 1 kJ/mol, ΔE = 172 ± 8 kJ/mol
→ C#CC#COC.C=O: Ea = 282 ± 9 kJ/mol, ΔE = 76 ± 1 kJ/mol
→ COC=C=C1C=CO1: Ea = 334 ± 2 kJ/mol, ΔE = -23 ± 1 kJ/mol
**C=C(/C=N\C(O)F)CC**
→ CC/C(C)=C/N=C(\O)F: Ea = 168 ± 3 kJ/mol, ΔE = -39 ± 3 kJ/mol
→ CC/C(=C/N=C/O)CF: Ea = 177 ± 3 kJ/mol, ΔE = -14 ± 3 kJ/mol
**CC=C=C(F)S.C[S+]=C=C(N)[O-]**
→ CC=C=C(F)SC(SC)C(N)=O: Ea = -14 ± 4 kJ/mol, ΔE = -258 ± 4 kJ/mol
**CC[C@@H](C)[C@@H]1C=CC[C@@H]1SC**
→ CC[C@@H](C)[C@@H]1C[C@@H]2CS[C@H]1C2: Ea = 264 ± 9 kJ/mol, ΔE = -74 ± 3 kJ/mol
→ CC[C@@H](C)[C@@H]1[C@@H]2S[C@H]1C[C@H]2C: Ea = 342 ± 9 kJ/mol, ΔE = 9 ± 3 kJ/mol
**C=C=C1CCC(CBr)C1**
→ Br.C=C=C1CCC(=C)C1: Ea = 242 ± 3 kJ/mol, ΔE = 88 ± 3 kJ/mol
→ C=CC(=C)C/C=C/CBr: Ea = 334 ± 9 kJ/mol, ΔE = 13 ± 3 kJ/mol
→ C=C[C@@]12CC[C@]1(CBr)C2: Ea = 345 ± 9 kJ/mol, ΔE = 55 ± 3 kJ/mol
→ C=CC(=C)CC(=C)CBr: Ea = 347 ± 9 kJ/mol, ΔE = 8 ± 3 kJ/mol
**CC(=C=S)N=O.CN1C=C=NC1**
→ CN1CN=CC1CC(=C=S)N=O: Ea = 49 ± 4 kJ/mol, ΔE = -304 ± 4 kJ/mol